Loss of hydrogen sulfide, calculated (gas phase, no zero-point energy; products apart; closed-shell steps only; ±0.5 kcal/mol)

reaction energy in kcal/mol
CN(CF)CCS>>C=CN(C)CF.S  15.4
O=C(F)CSS>>O=C(F)C=S.S  29.5
CNCOC(=N)C(N)S>>CNCOC(=N)C=N.S  17.7
OC(=C=CS)C(=S)Cl>>C#CC(=O)C(=S)Cl.S  22.6
CC(CCS)C(=O)F>>C=CC(C)C(=O)F.S  22.5
NC1=CN(S)C1Cl>>NC1=CN=C1Cl.S  33.3
C=C[C@](O)(CC)[C@H](S)NC>>C=CC(O)(/C=N/C)CC.S  13.2
N#CNC(O)S>>N#CNC=O.S  0.0
CNC(S)CC(C)C>>C/N=C/CC(C)C.S  12.7
CC(C)(C)N(O)S>>CC(C)(C)N=O.S  10.2
CC[C@](O)(S)[C@H](N)O>>CCC(=O)C(N)O.S  9.3
NCC#CC(=O)S>>NC=C=C=C=O.S  32.9